Computed reactions and their energies (gas phase, no zero-point energy; ±0.8 kcal/mol)

{
 "reactant": "C[C@@H]1CO[C@@]2(S)O[C@]1(S)C2=O",
 "reactions_kcal_mol": [
  {
   "product": "C[C@@H]1COC(=S)C(=O)[C@]1(O)S",
   "reaction_energy": -19
  },
  {
   "product": "C[C@@H]1CO[C@@]2(S)C(=O)O[C@@]12S",
   "reaction_energy": -19
  },
  {
   "product": "CC1=C(S)C(=O)C(O)(S)OC1",
   "reaction_energy": -23
  },
  {
   "product": "C[C@@H]1CO[C@](O)(S)C(=O)C1=S",
   "reaction_energy": -13
  }
 ]
}